Computed reactions, easiest found (gas phase, no zero-point energy; reactants and products apart; machine-learned potential)

{
  "reactant": "COC(=C=O)SCC(C)Cl",
  "reactions_kj_mol": [
    {
      "product": "C=C(C)Cl.COC(=S)C=O",
      "barrier": 187,
      "reaction_energy": 4,
      "error": 3
    },
    {
      "product": "C=CC.COC(=S)C(=O)Cl",
      "barrier": 201,
      "reaction_energy": -7,
      "error": 3,
      "type": "loss of propene"
    },
    {
      "product": "C/C=C/SC(=C=O)OC.Cl",
      "barrier": 234,
      "reaction_energy": 73,
      "error": 3,
      "type": "loss of hydrogen chloride"
    },
    {
      "product": "C=O.CC(Cl)CSC#CO",
      "barrier": 285,
      "reaction_energy": 138,
      "error": 3,
      "type": "loss of formaldehyde"
    }
  ]
}

---

{
  "reactant": "C/C=C(/N)OCS",
  "reactions_kj_mol": [
    {
      "product": "C=S.CCC(N)=O",
      "barrier": 84,
      "reaction_energy": -39,
      "error": 2
    },
    {
      "product": "CC(CS)C(N)=O",
      "barrier": 195,
      "reaction_energy": -159,
      "error": 9,
      "type": "[1,3] shift of a group"
    },
    {
      "product": "CC=C=N.OCS",
      "barrier": 253,
      "reaction_energy": 93,
      "error": 2
    },
    {
      "product": "C/C=C(/N)S.C=O",
      "barrier": 274,
      "reaction_energy": 49,
      "error": 2,
      "type": "loss of formaldehyde"
    }
  ]
}

---

{
  "reactant": "CC1=C[SiH]1Cl.O=C1SN2NC12",
  "reactions_kj_mol": [
    {
      "product": "C=C(C)[Si@H](Cl)[N+]1=N[C@@H]1C(=O)[S-]",
      "barrier": 51,
      "reaction_energy": -149,
      "error": 3
    },
    {
      "product": "C=C1[C@H](O[C@H]2SN3N[C@@H]23)[Si@H]1Cl",
      "barrier": 238,
      "reaction_energy": 72,
      "error": 3,
      "type": "addition"
    }
  ]
}